[4+2] cycloaddition: 10 computed examples (electronic energies, gas phase; relative to separate molecules; machine-learned potential, ±3 kJ/mol)

reaction energy in kJ/mol
C=C=C=CCO.N=C1C=CC1=O | N=C1C(=O)[C@H]2[C@@H](CO)C#CC[C@@H]12 | -55
C=NCSC.c1ccoc1 | CSCN1C[C@@H]2C=C[C@H]1O2 | -22
C/N=C/c1ccc(F)cc1.C1=CCC=C1 | C/N=C/C1=C[C@@H]2C(F)=C[C@H]1[C@@H]1C=CC[C@@H]12 | 6
C=CC(=C)C.C=NCP(C)C | CC1=CCN(CP(C)C)CC1 | -140
C#C/C=N\C.c1ccoc1 | CN1C=C=C[C@@H]2C=CO[C@@H]21 | 7
C=CC=C.C=NCC1CCC1 | C1=CCN(CC2CCC2)CC1 | -140
C=COC.C=NCc1ccc(F)cc1 | C=NC[C@]12C=C[C@](F)(C=C1)C[C@@H]2OC | 1
C1=CCC=C1.C=NC | CN1C[C@@H]2C=C[C@H]1C2 | -75
C=CC.N=C1C=COC1 | C[C@@H]1CNC2=C[C@H]1OC2 | 132
CC#C/C=N/C.c1ccncc1 | CC1=C=CN(C)[C@@H]2C=NC=C[C@H]12 | 98